Isomers by computed energy, kJ/mol (gas phase, electronic energies; best shapes found; machine-learned potential, ±3 kJ/mol)

| isomer | energy |
|---|---|
| CC(=O)OC(O)(O)C[N+](=O)[O-] | 0 |
| CC(=O)OC(O)(O)CON=O | 11 |
| CC1(ON=O)OCC(O)(O)O1 | 44 |
| CC(=O)OC(O)(O)/C=[N+](/[O-])O | 79 |